Calculated reactions (gas phase, electronic energies; ±0.6 kcal/mol)

reactant: C/[C:1](C[SiH3])=C(/F)[NH:2][CH2:3][OH:4]
product: C[CH:1](C[SiH3])C(F)=[NH:2].[CH2:3]=[O:4]
bonds: broken N2–C3, O4–H5; formed C1–H5
barrier: 41.3 kcal/mol

reactant: C/C(C[SiH3])=C(/F)[NH:1][CH2:2][OH:3]
product: C/C(C[SiH3])=C(/F)[NH2:1].[CH2:2]=[O:3]
bonds: broken N1–C2, O3–H4; formed N1–H4
barrier: 47.3 kcal/mol

reactant: C/C(C[SiH3])=C(/F)[NH:1][CH2:2][OH:3]
product: C/C(C[SiH3])=C(/F)[N:1]=[CH2:2].[OH2:3]
bonds: broken N1–H4, C2–O3; formed O3–H4
barrier: 58.1 kcal/mol